Computed reactions and their energies (gas phase, electronic energies; relative to separate molecules; ±0.8 kcal/mol)

# C=CC(Cl)N=C.CC1(C)CSP1

| product | reaction energy (kcal/mol) |
|---|---|
| C=NC(Cl)CCP1SCC1(C)C | -29.4 |
| C=N[C@H](Cl)[C@@H](C)P1SCC1(C)C | -30.3 |
| C=N[C@H](Cl)[C@@H]1CPC(C)(C)CS1 | -26.7 |